Lowest calculated barriers found (gas phase, electronic energies; products apart; machine-learned potential, ±1.2 kJ/mol)

From C=CC(C=O)C=O
→ O=C/C=C/CC=O: energy change -28 kJ/mol, barrier 199 kJ/mol  ([1,3] shift of a group)
→ CC=C(C=O)C=O: energy change -38 kJ/mol, barrier 215 kJ/mol
→ C=C/C(C=O)=C/O: energy change -40 kJ/mol, barrier 247 kJ/mol  ([1,3] hydrogen shift)
→ C=CC=C=O.C=O: energy change +97 kJ/mol, barrier 267 kJ/mol  (loss of formaldehyde)